Isomers by computed energy, eV (electronic energies, gas phase; best shapes found; from a machine-learned potential, ±0.03 eV)

CC(F)C(=O)PN(C)O  0.00
C[C@@H](F)[C@@H](O)/P=[N+](/C)[O-]  0.06
CC(F)/C(O)=P\N(C)O  0.48

N=C1OCC(=O)C(=O)C1=N  0.00
N#CC(=N)C(=O)C(=O)CO  0.02
N=CC(=N)C(=O)C(=O)C=O  0.44
N#CC1=C(O)C(=O)CON1  0.90
N=C=C1NOCC(=O)C1=O  2.09